Calculated reaction energies (gas phase, electronic energies; reactants and products apart; ±0.7 kcal/mol)

C=CCS/C=C/NC(C)=O

| product | reaction energy (kcal/mol) |
|---|---|
| C=CCC(C=S)NC(C)=O | -0.7 |
| C=C=C.CC(=O)NCC=S | 35.5 |
| C#CSCC=C.CC(=N)O | 46.6 |
| C=CCSC/C=N/C(C)=O | 7.5 |
| C=CCSC1CN=C(C)O1 | 3.7 |
| C.C=CCS/C=C/N=C=O | 17.9 |

* * *

CC(Br)(OPS)C(F)=C(O)O

| product | reaction energy (kcal/mol) |
|---|---|
| Br.C/C(OPS)=C(\F)C(=O)O | -4.3 |
| C/C(Br)=C(/F)C(=O)O.OPS | -9.3 |
| CC(O)(Br)C(F)=C(O)O.P=S | 27.7 |

* * *

C=COP(C)/C(C=N)=N/C

| product | reaction energy (kcal/mol) |
|---|---|
| C/P=C(/C=N)N(C)CC=O | 7.5 |
| C=COP(C)/C(=C/N)N=C | -9.3 |
| C=P/C(C=N)=N/C.CC=O | 28.6 |
| CC1OP(C)C(=C=N)N1C | -10.3 |
| C#C.C/N=C(\C=N)P(C)O | 25.7 |

* * *

C=CSC(C=C)CC#N

| product | reaction energy (kcal/mol) |
|---|---|
| N#CC/C=C\CCC=S | -1.2 |
| N#CC/C=C/CCC=S | -3.2 |
| C=C/C=C/C#N.CC=S | 14.9 |
| C/C=C/CC#N.C=C=S | 19.2 |
| C=C=NC/C=C\SC=C | 30.2 |
| C=C=CCC#N.CC=S | 31.9 |
| N#CCC1=CCCCS1 | -25.7 |

* * *

CS[C@@H]1CCC[C@@H](C(=O)N=[N+]=[N-])C1

| product | reaction energy (kcal/mol) |
|---|---|
| CS[C@@H]1CCC[C@@H](N=C=O)C1.N#N | -54.2 |
| CSC1CCCC(=C=O)C1.[N-]=[N+]=N | 35.6 |

* * *

CC1SC=NS1.NN=C=C(N)O

| product | reaction energy (kcal/mol) |
|---|---|
| C[C@@H]1SN[C@H](/C(=N/N)C(N)=O)S1 | -56.4 |
| C[C@@H]1SN[C@H](/C(=N\N)C(=N)O)S1 | -46.8 |